Lowest calculated barriers found (gas phase, electronic energies; products apart; closed-shell steps only; from a machine-learned potential, ±0.6 kcal/mol)

Reactions of OC1(F)CCO1

| product | reaction energy (kcal/mol) | barrier (kcal/mol) |
|---|---|---|
| F.O=C1CCO1 | -2 | 33 |
| O=C(F)CCO | -19 | 41 |
| F.OC1=CCO1 | 31 | 55 |
| C=C.O=C(O)F | -3 | 56 |
| C=C(O)F.C=O | 26 | 64 |

Reactions of C=CN(N)CCOC

| product | reaction energy (kcal/mol) | barrier (kcal/mol) |
|---|---|---|
| C/C=N\N.C=COC | 7 | 61 |
| C=C(C)N(N)CCO | -13 | 108 |

Reactions of CC/C=C(/F)CON

| product | reaction energy (kcal/mol) | barrier (kcal/mol) |
|---|---|---|
| C=C(F)CCC.N=O | 21 | 46 |
| CC/C=C(/F)C=O.N | -33 | 67 |
| CCC#CCON.F | 24 | 74 |
| CCC=C=CON.F | 24 | 76 |